Retro-[2+2] cycloaddition: 6 computed examples (gas phase, no zero-point energy; products apart; closed-shell steps only; from a machine-learned potential, ±2 kJ/mol)

reaction energy in kJ/mol
N[C@H]1C[C@@H]2OC(=O)N12 → NC1CC=N1.O=C=O: -54
CN1COC1(N)F → C/N=C(/N)F.C=O: 33
CC1CC(=O)C1(C)C → C=C=O.CC=C(C)C: 105
C/N=C1\COC1C → C=O.CC=C=NC: 82
CN1CPC1 → C=NC.C=P: 84
CCP(C1=CCO1)C(C)O → C#CP(CC)C(C)O.C=O: 76